Calculated barriers (gas phase, electronic energies; relative to separate molecules; closed-shell steps only)

B/C=C(\C)C(C)CCC

| product | barrier (kcal/mol) |
|---|---|
| BC/C(C)=C/C.C=CC | 56.4 ± 0.6 |
| BC[C@]1(C)CCC[C@H]1C | 70.9 ± 0.6 |
| B/C=C(\C)CCCCC | 103.5 ± 0.7 |

CC1(C)N=C1N.CCC#CF

| product | barrier (kcal/mol) |
|---|---|
| CC/C(=C\F)N1C(=N)C1(C)C | 30.6 ± 0.8 |
| CC/C=C(/F)N1C(=N)C1(C)C | 41.0 ± 0.8 |

N[C@H]1CC[C@H](CC=S)C1

| product | barrier (kcal/mol) |
|---|---|
| C=CS.NC1CC=CC1 | 46.3 ± 0.6 |
| NC1CC=C(CCS)C1 | 50.1 ± 0.6 |
| C=CS.NC1C=CCC1 | 50.2 ± 0.7 |
| NC1C=C(CCS)CC1 | 51.9 ± 0.6 |
| N.S=CCC1C=CCC1 | 71.1 ± 0.6 |
| CC(CC=S)CCC=N | 96.9 ± 0.7 |
| CCC(CC=N)CC=S | 99.7 ± 0.6 |

C=NC#COC.CC(=O)C(O)Cl

| product | barrier (kcal/mol) |
|---|---|
| C=N/C(=C\OC)OC(=C)C(O)Cl | 33.2 ± 0.9 |
| CN=C=C(OC)OC(Cl)C(C)=O | 56.9 ± 0.8 |

CC(C)=C(Br)C1(F)CN1

| product | barrier (kcal/mol) |
|---|---|
| CC(C)=C(Br)C1=NC1.F | 52.1 ± 0.6 |
| C/N=C(\F)C(Br)=C(C)C | 60.1 ± 0.7 |

C=C1CN[C@H]2C[C@@H]1S2

| product | barrier (kcal/mol) |
|---|---|
| C=C1CNC=CC1S | 32.1 ± 0.6 |
| C=C1CN=CCC1S | 40.1 ± 0.6 |
| C1=C2CNC(C1)SC2 | 49.2 ± 2.1 |
| C=CC(=C)CNC=S | 54.9 ± 2.1 |
| C=CNCC(=C)C=S | 58.9 ± 2.1 |
| C=C1CN[C@H]2C[C@@]12S | 66.2 ± 0.6 |
| C=C1C=CC(S)NC1 | 91.1 ± 0.6 |

O=N/C(CO)=N\CC(O)S

| product | barrier (kcal/mol) |
|---|---|
| OCC(/N=C\C(O)S)=N/O | 25.7 ± 2.1 |
| O.O=N/C(CO)=N\CC=S | 38.6 ± 2.1 |
| O=N/C(CO)=[NH+]\CC([O-])S | 48.2 ± 2.1 |
| C=NC(CO)N=O.O=CS | 50.1 ± 2.1 |
| O=CC/N=C(/CO)N=O.S | 51.5 ± 2.1 |

COC(C)(O)[SiH2]N

| product | barrier (kcal/mol) |
|---|---|
| CO[SiH2]N.C[C]O | 31.9 ± 0.5 |
| CC(=O)[SiH2]N.CO | 44.4 ± 0.5 |
| CO[C@]1(C)O[Si@@H]1N.[H][H] | 58.8 ± 0.5 |

C1[C@H]2NS[C@@H]12.O=C1SNC1=S

| product | barrier (kcal/mol) |
|---|---|
| O=C1SNC1([S-])[NH+]1SC2CC21 | -0.5 ± 0.8 |

NC1=C(O)CC1F

| product | barrier (kcal/mol) |
|---|---|
| C=C(O)/C(N)=C/F | 31.1 ± 0.5 |
| F.NC1=CCC1=O | 51.3 ± 0.5 |
| N=C1C(=O)CC1F.[H][H] | 74.6 ± 0.5 |
| CC(F)C(N)=C=O | 76.4 ± 0.6 |
| N=C=C(O)CCF | 98.1 ± 0.5 |

C=C(C)C(C)(N)N(CC)CN

| product | barrier (kcal/mol) |
|---|---|
| C=C(C)C(C)(N)NCC.C=N | 55.9 ± 0.8 |

C/C=C(/C)C(C)(Cl)CF

| product | barrier (kcal/mol) |
|---|---|
| C=C/C(C)=C(/C)CF.Cl | 43.9 ± 0.6 |
| C[C@H](F)[C@]1(C)C[C@@]1(C)Cl | 80.3 ± 0.6 |
| C=C/C(C)=C(\C)Cl.CF | 80.5 ± 0.6 |
| C=C(CF)C(C)(Cl)CC | 81.4 ± 2.1 |
| CC1=CCCC1(C)Cl.F | 82.0 ± 0.7 |